Isomers by computed energy, kcal/mol (gas phase, no zero-point energy; best shapes found; from a machine-learned potential, ±0.6 kcal/mol)

COCCB1CO1  0.0
OCB1CCOC1  4.2
C=COCBCO  26.4
OC[B-]1=CC[OH+]C1  52.6

---

CC1=C(/C=C(/C)O)CC1=S  0.0
C=C1[C@H](C)C(=S)[C@H]1C(C)=O  5.0
C=C(/C=C(/C)O)C(C)=C=S  11.6
C/C(O)=C/C(C)=C1/CC1=S  24.4

---

CC[Si]1(C)NC(=O)CC1=O  0.0
CC[Si]1(C)NC(=O)C=C1O  0.3
CC[Si]1(C)OC(=N)CC1=O  7.1
CC[Si]1(C)N=C(O)CC1=O  12.8
CC[SiH](C)NC(=O)C=C=O  15.5
C[Si@]12CC[C@](O)(CC1=O)N2  21.2
CC[Si]1(C)[NH2+]C(=O)C=C1[O-]  27.0

---

C/C=C1/OCO/C1=C\P  0.0
CC#C/C(=C/P)OCO  22.0
CC=C=C(C=P)OCO  24.2
C=C=C=C(CP)OCO  32.6

---

O=C(OCO)OC1=NC1  0.0
COOC(=O)OCC#N  27.5
COOC(=O)OC1=NC1  67.8
C=C=NOC(=O)OOC  86.7

---

C[C@H]1CC[C@@](C)(F)[SiH2]S1  0.0
CC[C@H]1C[C@](C)(F)[SiH2]S1  0.8
CC[C@H]1C[C@@](C)(F)[SiH2]S1  1.9
C/C=C/CC(C)(F)[SiH2]S  16.3

---

CC(=C=S)C(=O)O  0.0
C=C(C=S)C(=O)O  2.5
CC(=C=O)C(O)=S  3.2
OC(O)=C1CC1=S  43.6

---

CC1C=C(N)C(=O)S1  0.0
C/C=C1\SC(=O)C1N  22.2
CC#CC(N)C(=O)S  44.2
CC#CC(N)C(O)=S  47.0
CC#C/C(N)=C(\O)S  53.4
C[C@H]1SC(=O)[C@H]2[NH2+][C-]12  69.2
C=C=C1[C@H](N)[C@@]1(O)S  80.9

---

C=C(C)/N=N\C(C)=S  0.0
C=C=N/N=C(/C)SC  0.9
C=C=NNC(=C)SC  10.3
C#C/N=N\C(C)SC  26.3

---

N=C(N)CN(S)S  0.0
NC1CN(S)SN1  6.0
NC(N)=CN(S)S  7.3
NC1(N)CN(S)S1  7.8
N=C(N)CN([S-])[SH2+]  38.9